Isomers, calculated energies in kcal/mol (gas phase, no zero-point energy; best shapes found; from a machine-learned potential, ±0.6 kcal/mol)

CSC(=O)CCC(C)=O < CSCC(=O)CC(C)=O < CSC(C=O)CC(C)=O < CSC(O)/C=C/C(C)=O < CS[C@@H]1O[C@@H]1CC(C)=O < C=C(O)C[C@H]1O[C@H]1SC
0.0, 11.0, 12.8, 22.1, 35.9, 47.0

---

C/C(O)=C/C(=O)C#N < CC(=O)CC(=O)C#N < CC(=O)C(C#N)C=O < CC(=O)[C@@H]1O[C@H]1C#N < C=C(O)[C@@H]1O[C@H]1C#N
0.0, 6.7, 7.1, 29.2, 37.8

---

CP[C@@]1(C)CCC[C@]1(C)F < C/P=C(\C)CCCC(C)F < C=C(F)CCCC(C)PC
0.0, 15.7, 19.8

---

N=C1C=C(S)C1=O < NC1=C(C=S)C1=O < NC(=C=O)C#CS
0.0, 16.4, 28.6